Reactions found by calculation (gas phase, no zero-point energy; products apart; ±0.6 kcal/mol)

C[C:2](P(Cl)CCl)([CH3:1])[Cl:3] → C[C:2](P(Cl)CCl)=[CH2:1].[ClH:3] (loss of hydrogen chloride): broken C1–H4, C2–Cl3; formed Cl3–H4; barrier 51.6 kcal/mol, ΔE +17.0 kcal/mol

C[C:1](C)([Cl:2])[P:3](Cl)[CH2:4]Cl → C[C:1](C)([P:3](Cl)[Cl:2])[CH2:4]Cl (rearrangement): broken C1–Cl2, P3–C4; formed C1–C4, Cl2–P3; barrier 53.1 kcal/mol, ΔE -17.7 kcal/mol

CC(C)(Cl)[P:1]([Cl:2])[CH2:3]Cl → CC(C)(Cl)/[P:1]=[CH:3]/Cl.[ClH:2] (loss of hydrogen chloride): broken P1–Cl2, C3–H4; formed Cl2–H4; barrier 62.8 kcal/mol, ΔE +40.0 kcal/mol

CC(C)(Cl)[P:1]([Cl:2])[CH2:3]Cl → CC(C)(Cl)/[P:1]=[CH:3]\Cl.[ClH:2] (loss of hydrogen chloride): broken P1–Cl2, C3–H4; formed Cl2–H4; barrier 64.8 kcal/mol, ΔE +39.4 kcal/mol

C[C:1](C)(Cl)[P:2](Cl)[CH2:3][Cl:4] → C[C:1](C)(Cl)[CH2:3][P:2](Cl)[Cl:4] (rearrangement): broken C1–P2, C3–Cl4; formed C1–C3, P2–Cl4; barrier 65.6 kcal/mol, ΔE -19.8 kcal/mol